Computed activation energies (gas phase, no zero-point energy; closed-shell steps only; from a machine-learned potential, ±0.7 kcal/mol)

Start: CNN(C(N)=O)C(C)O

| product | barrier (kcal/mol) |
|---|---|
| CC=O.CN/N=C(/N)O | 51.6 |
| CN[NH+](C(=N)[O-])C(C)O | 51.9 |
| C=N.CC(O)/N=C(\N)O | 60.5 |
| C=N.CC(O)/N=C(/N)O | 66.5 |

Start: C/C(=C\N)P(C)C(C)C=N

| product | barrier (kcal/mol) |
|---|---|
| C=C1[C@@H](N)[C@@H](N)[C@H](C)P1C | 43.5 |
| C/P=C(\C)CN.C=CC=N | 58.2 |
| C/C(=C/N)P(C)/C(C)=C/N | 64.9 |
| C[C@H](C=N)P(C)[C@@H](C)C=N | 70.9 |
| C.C/C(C=N)=P\C(C)C=N | 90.3 |